Easiest reactions found, calculated (electronic energies, gas phase; products apart; closed-shell steps only)

product, barrier, reaction energy (kJ/mol)

Start: CCCC[C@H](N)[C@@H](C)O
C=CC(N)CCCC.O	313 ± 3	62 ± 3
CCCCC([NH3+])[C-](C)O	317 ± 3	312 ± 3
Start: CC(=O)C#COCO
C=O.CC(=O)C=C=O	90 ± 1	-81 ± 2
CC(=C=C=O)OCO	185 ± 1	-64 ± 1
C=O.CC(=O)C#CO	186 ± 2	72 ± 1
Start: CC=C=C=C/C(CC)=N/C
C=CC#CC/C(CC)=N/C	292 ± 3	-14 ± 3